Computed reactions and their energies (electronic energies, gas phase; reactants and products apart; closed-shell steps only; machine-learned potential)

Reactions of CCOC(O)(F)COC
  CCOC(=O)COC.F   reaction energy 4 ± 3 kJ/mol
  CCO.COCC(=O)F   reaction energy 46 ± 3 kJ/mol
  C=C.COCC(O)(O)F   reaction energy 72 ± 3 kJ/mol
  CCF.COCC(=O)O   reaction energy 15 ± 3 kJ/mol
  CCO/C(F)=C/OC.O   reaction energy 137 ± 3 kJ/mol
  CCOC(=O)F.COC   reaction energy 21 ± 3 kJ/mol


Reactions of C/C=C(\C)CNC(C)CC
  C/C=C(\C)CN.C/C=C/C   reaction energy 72 ± 3 kJ/mol
  C.C/C=C(\C)C/N=C/CC   reaction energy 49 ± 3 kJ/mol
  CC[C@]1(C)NC[C@H](C)[C@H]1C   reaction energy -73 ± 3 kJ/mol


Reactions of CC/C(S)=C(\S)Cl
  CCC1=C(S)S1.Cl   reaction energy 176 ± 2 kJ/mol
  CCC(S)=C=S.Cl   reaction energy 88 ± 2 kJ/mol
  CCC(S)C(=S)Cl   reaction energy -9 ± 2 kJ/mol
  CCC(=S)C(=S)Cl.[H][H]   reaction energy 134 ± 2 kJ/mol
  C.C=C(S)C(=S)Cl   reaction energy 70 ± 2 kJ/mol


Reactions of C/C=C\NN.C[Si@]1(O)C[C@H]1S
  C/C=C\NN[Si](C)(O)CCS   reaction energy -240 ± 3 kJ/mol
  CC/C=[NH+]/[NH-].C[Si@]1(O)C[C@H]1S   reaction energy 55 ± 3 kJ/mol
  C[C@@H]1[C@H](S)C[Si@](C)(O)[C@@H]1NN   reaction energy -216 ± 3 kJ/mol


Reactions of C1ONC2(CNCS2)O1
  C=O.O=C1CNCSN1   reaction energy -74 ± 3 kJ/mol
  SCNCC1=NOCO1   reaction energy 9 ± 3 kJ/mol
  C=NCC1(S)NOCO1   reaction energy 72 ± 3 kJ/mol
  SCN/C=C1/NOCO1   reaction energy 84 ± 3 kJ/mol


Reactions of CC1CCCN=N1
  CC1CCC1.N#N   reaction energy -148 ± 2 kJ/mol
  C=CCCCN=N   reaction energy 65 ± 2 kJ/mol
  C=C.C=N/N=C/C   reaction energy 133 ± 2 kJ/mol
  C.C1=NN=CCC1   reaction energy 50 ± 2 kJ/mol
  C=N/N=C(/C)CC   reaction energy 12 ± 2 kJ/mol


Reactions of CC(C)[C@H]1C[C@H]1C
  C=C(CC)C(C)C   reaction energy -27 ± 1 kJ/mol


Reactions of CCCC1(N)CN=N1
  C=N/N=C(/N)CCC   reaction energy -77 ± 2 kJ/mol
  C=C(N)CCC.N#N   reaction energy -239 ± 2 kJ/mol
  C=N/N=C(\N)CCC   reaction energy -87 ± 2 kJ/mol
  C=CC.NC1=NNC1   reaction energy 98 ± 2 kJ/mol


Reactions of COC(C)N=O.CP1=[O+]OC=1[S-]
  CO/C(C)=N\OSC1OOP1C   reaction energy -39 ± 4 kJ/mol


Reactions of CC(C)[C@](N)(O)[C@@H](C)O
  CC(C)C(=O)C(C)O.N   reaction energy 32 ± 3 kJ/mol
  CC(C)C(=N)C(C)O.O   reaction energy 50 ± 3 kJ/mol
  C=CC(N)(O)C(C)C.O   reaction energy 75 ± 3 kJ/mol
  CC(C)C(N)=O.CCO   reaction energy 10 ± 3 kJ/mol


Reactions of CCC/N=C1\CNC1=O
  CCC/N=C1\CN=C1O   reaction energy 55 ± 3 kJ/mol
  C=C=NCCC.N=C=O   reaction energy 46 ± 3 kJ/mol
  CCC/N=C\CN=C=O   reaction energy -26 ± 3 kJ/mol


Reactions of CC1(O)CNS1
  CC(=O)CNS   reaction energy -48 ± 2 kJ/mol
  C=C1CNS1.O   reaction energy 77 ± 2 kJ/mol
  CNSC(C)=O   reaction energy -84 ± 2 kJ/mol